Computed barriers and reaction energies (electronic energies, gas phase; reactants and products apart; closed-shell steps only; machine-learned potential)

C/N=C1\CCC(=[CH2:1])C1=[CH2:2]>>C/N=C1\CCC2=C1[CH2:2][CH2:1]2
formed C1–C2
energy change 16.9 ± 0.6 kcal/mol, Ea = 51.0 ± 0.6 kcal/mol

C/[C:2](O)=[C:3](\C)F.F[C@@]12C[C@@H]1[C@@H]2[NH2:1]>>C[C@:2](O)([NH:1][C@H]1[C@H]2C[C@@]12F)[C@H:3](C)F
broken N1–H4; formed N1–C2, H4–C3
energy change -20.4 ± 0.8 kcal/mol, Ea = 57.8 ± 0.8 kcal/mol

C[CH:1]1C=C=[CH:4][O:3][BH:2]1>>C/[CH:1]=C/C#[CH:4].[BH:2]=[O:3]
broken C1–B2, O3–C4
energy change -10.2 ± 0.5 kcal/mol, Ea = 19.5 ± 0.5 kcal/mol

C1=CO[BH:3][CH:2]([CH3:1])C=1>>C(=CO[BH2:3])=C[CH:2]=[CH2:1]
broken C1–H4, C2–B3; formed B3–H4
energy change 0.3 ± 0.5 kcal/mol, Ea = 36.4 ± 0.5 kcal/mol

C[CH:1]1BOC=[C:2]=[CH:3]1>>C[C:1]12BOC=[C:2]1[CH2:3]2
broken C1–H4; formed C1–C2, C3–H4
energy change 2.6 ± 0.5 kcal/mol, Ea = 45.1 ± 0.5 kcal/mol

C[CH:1]1[BH:2]OC=C=[CH:3]1>>C[CH:1]=[C:3]=C=CO[BH2:2]
broken C1–B2, C3–H4; formed B2–H4
energy change 7.2 ± 0.5 kcal/mol, Ea = 47.6 ± 0.5 kcal/mol

B1O[CH:3]=C=[CH:4][CH:2]1[CH3:1]>>B(O[CH2:3]C#[CH:4])[CH:2]=[CH2:1]
broken C1–H5, C2–C4; formed C3–H5
energy change -6.0 ± 0.5 kcal/mol, Ea = 49.4 ± 0.5 kcal/mol

C/C(=[CH:1]\C(=O)CCN)[O-:2]>>CC(=[C:1]=C([O-])CCN)[OH:2]
broken C1–H3; formed O2–H3
energy change 40.9 ± 0.6 kcal/mol, Ea = 69.0 ± 0.6 kcal/mol

NCCC(=O)/[CH:1]=C(/[O-])[CH3:2]>>NCCC(=O)[CH2:1]C([O-])=[CH2:2]
broken C2–H3; formed C1–H3
energy change 15.2 ± 0.6 kcal/mol, Ea = 73.4 ± 0.6 kcal/mol

C/C([O-])=[CH:2]\C(=O)[CH2:1][CH2:3]N>>CC(=O)[CH:2](C([O-])=[CH2:1])[CH2:3]N
broken C1–C3; formed C2–C3
energy change 14.7 ± 0.6 kcal/mol, Ea = 89.7 ± 2.1 kcal/mol

NCCC(=O)/[CH:1]=[C:2](/[O-])[CH3:3]>>NCCC(=O)/[C:1](=[CH:2]/[O-])[CH3:3]
broken C1–H4, C2–C3; formed C1–C3, C2–H4
energy change 1.3 ± 0.6 kcal/mol, Ea = 127.7 ± 0.7 kcal/mol

CC[SiH2]N(CF)[C:1](C)([CH3:2])[F:3]>>CC[SiH2]N(CF)[C:1](C)=[CH2:2].[FH:3]
broken C1–F3, C2–H4; formed F3–H4
energy change 17.0 ± 0.7 kcal/mol, Ea = 43.4 ± 0.7 kcal/mol

F[C@@:2]1([NH2:1])[C@@]2(Cl)C[C:4](=[N:3]1)[O:5]C2>>F[C:2](C(Cl)(C[C:4]#[N:3])C[OH:5])=[NH:1]
broken N1–H6, C2–N3, C4–O5; formed O5–H6
energy change -64.5 ± 0.7 kcal/mol, Ea = 18.2 ± 0.7 kcal/mol

N[C@@:1]1(F)N=[C:2]2C[C@@:3]1(Cl)CO2>>N/[C:1](F)=N/[C@:2]12C[C@@:3]1(Cl)CO2
broken C1–C3; formed C2–C3
energy change -24.9 ± 0.7 kcal/mol, Ea = 29.9 ± 2.1 kcal/mol

Cl[C@]12COC(=N[C@@:2]1([NH2:1])[F:3])C2>>ClC12COC(=N[C:2]1=[NH:1])C2.[FH:3]
broken N1–H4, C2–F3; formed F3–H4
energy change 10.4 ± 0.7 kcal/mol, Ea = 32.1 ± 0.7 kcal/mol